Computed activation energies (gas phase, no zero-point energy; relative to separate molecules; closed-shell steps only)

# C=C1CBN1.OC1=CC=C=N1
- C=C1NB[C@H]1[C@H]1C=CC(O)=N1: activation energy 10 ± 9 kJ/mol  (addition)


# C=CC(N)(CN)OC
- C/C=C(\N)CN.C=O: activation energy 185 ± 2 kJ/mol  (loss of formaldehyde)
- C/C=C(\N)OC.C=N: activation energy 220 ± 2 kJ/mol
- C=C/C(N)=C/N.CO: activation energy 225 ± 2 kJ/mol  (loss of methanol)
- C=CC(=N)CN.CO: activation energy 240 ± 2 kJ/mol  (loss of methanol)
- C=C=C(N)CN.CO: activation energy 262 ± 2 kJ/mol  (loss of methanol)
- CO[C@]1(N)[C@@H](C)[C@@H]1N: activation energy 297 ± 2 kJ/mol
- C=C.COC(=N)CN: activation energy 375 ± 3 kJ/mol  (loss of ethylene)
- C=CC(=N)OC.CN: activation energy 421 ± 2 kJ/mol  (loss of methylamine)


# NC1(Cl)COCCO1
- Cl.N=C1COCCO1: activation energy 92 ± 2 kJ/mol  (loss of hydrogen chloride)
- NC(=O)COCCCl: activation energy 254 ± 2 kJ/mol
- N=C(Cl)COCCO: activation energy 255 ± 2 kJ/mol
- N/C(Cl)=C\OCCO: activation energy 295 ± 3 kJ/mol
- N/C(Cl)=C/OCCO: activation energy 324 ± 2 kJ/mol
- C=COC(N)(Cl)CO: activation energy 370 ± 2 kJ/mol
- NCC1(Cl)OCCO1: activation energy 390 ± 2 kJ/mol


# C=N/N=C(\SCC)C(O)CC
- CCC=O.CCS.[C-]#[N+]N=C: activation energy 284 ± 3 kJ/mol


# CSC1C(=O)OC([O-])=C1CC(C)=O
- CC(=O)CC1=C(S)C(=O)OC1=O.[CH3-]: activation energy 286 ± 9 kJ/mol


# COP(C)NO.N#CNC(O)S
- COP(C)NO.N=C=NC(O)S: activation energy 175 ± 4 kJ/mol  (hydrogen shift, carried by another molecule)


# CC1=C(S)OCCC1
- CC(=C=S)CCCO: activation energy 166 ± 2 kJ/mol
- C=C.C=C(C)C(=O)S: activation energy 208 ± 2 kJ/mol  (retro-[4+2] cycloaddition)
- CC1CCCOC1=S: activation energy 217 ± 2 kJ/mol  ([1,3] hydrogen shift)
- C=CCC(C)C(=O)S: activation energy 266 ± 2 kJ/mol
- C=COC(S)C(=C)C: activation energy 380 ± 2 kJ/mol


# CN=C=CC(C)(Br)C(=O)Cl
- C/N=C(Cl)/C=C(/C)C(=O)Br: activation energy 94 ± 3 kJ/mol
- C/N=C1/C=C(Br)C(C)(Cl)O1: activation energy 249 ± 3 kJ/mol
- CN=C=CC(=O)C(C)(Cl)Br: activation energy 340 ± 3 kJ/mol
- CNC#CC(C)(Br)C(=O)Cl: activation energy 399 ± 3 kJ/mol


# C=CNC(=C=S)OCC
- C=CNC#CS.CC=O: activation energy 193 ± 3 kJ/mol  (loss of acetaldehyde)
- C=C/N=C(/C=S)OCC: activation energy 198 ± 9 kJ/mol  ([1,3] hydrogen shift)
- C=CN=C=C=S.CCO: activation energy 249 ± 9 kJ/mol  (loss of ethanol)
- C/C=N/C(=C=S)OCC: activation energy 253 ± 3 kJ/mol  ([1,3] hydrogen shift)


# NC(=O)CCCN1CP1
- N=C(O)CCCN1CP1: activation energy 191 ± 3 kJ/mol  ([1,3] hydrogen shift)
- N/C(O)=C/CCN1CP1: activation energy 294 ± 3 kJ/mol  ([1,3] hydrogen shift)
- N.O=C=CCCN1CP1: activation energy 320 ± 3 kJ/mol  (loss of ammonia)


# C=CC(F)(Br)C(=C)C=N
- C=C1C(F)=CCNC1Br: activation energy 157 ± 3 kJ/mol
- N=CC1(Br)CCC=C1F: activation energy 206 ± 3 kJ/mol
- N=C[C@]12CC[C@H]1[C@@]2(F)Br: activation energy 294 ± 9 kJ/mol
- C=C=C(Br)C(=C)C=N.F: activation energy 305 ± 3 kJ/mol  (loss of hydrogen fluoride)
- N=C=C1CCCC1(F)Br: activation energy 312 ± 9 kJ/mol


# C/C=N/C(=O)O.NNC1NCO1
- C[C@H](N=C(O)O)[C@@H]1N[C@@H](NN)O1: activation energy 210 ± 4 kJ/mol  (addition)
- C[C@H](N=C(O)O)[C@]1(NN)NCO1: activation energy 229 ± 4 kJ/mol  (addition)